Lowest calculated barriers found (gas phase, no zero-point energy; products apart; closed-shell steps only; machine-learned potential, ±0.6 kcal/mol)

Reactions of C#CCC(=O)CON=C

| product | barrier (kcal/mol) | reaction energy (kcal/mol) | kind |
|---|---|---|---|
| C#C/C=C1\CONCO1 | 48 | 5 |  |
| CN1C=C=CC(=O)CO1 | 51 | 5 |  |
| C#CCC1=CONCO1 | 54 | 5 |  |
| C#CCC(=O)CO.C#N | 56 | -29 | loss of hydrogen cyanide |
| C=NOCc1ccco1 | 60 | -32 |  |
| C=NOCC1C=C=CO1 | 66 | 40 |  |
| C#CC/C(O)=C\ON=C | 69 | 10 | [1,3] hydrogen shift |

Reactions of C/C=C/N(C)/N=C(/C)OC

| product | barrier (kcal/mol) | reaction energy (kcal/mol) | kind |
|---|---|---|---|
| C/C=C/N(C)/N=C/C.C=O | 86 | 16 | loss of formaldehyde |

Reactions of CNC#CC[SiH3]

| product | barrier (kcal/mol) | reaction energy (kcal/mol) | kind |
|---|---|---|---|
| C=C=C([SiH3])NC | 45 | -3 | [1,3] shift of a group |
| CN/C=C1\C[SiH2]1 | 55 | -3 |  |
| CN[C]C1C[SiH2]1 | 56 | 18 |  |
| C=C([SiH3])/C=N\C | 74 | -15 |  |
| CN=C=C=C[SiH3].[H][H] | 88 | 36 | loss of hydrogen |

Reactions of CC[C@H](F)[C@@]1(C)CCO1

| product | barrier (kcal/mol) | reaction energy (kcal/mol) | kind |
|---|---|---|---|
| C/C=C/C1(C)CCO1.F | 62 | 15 | loss of hydrogen fluoride |
| C=C(C)C(F)CC.C=O | 64 | 14 | retro-[2+2] cycloaddition |
| C=C.CCC(F)C(C)=O | 68 | 6 | retro-[2+2] cycloaddition |
| CC[C@H](F)[C@@]1(C)[CH-]C[OH+]1 | 94 | 88 | hydrogen shift |
| CCC(F)/C(C)=C/CO | 94 | -4 |  |